Computed activation energies (gas phase, no zero-point energy; machine-learned potential)

CCNP(C)C(=O)O

| product | barrier (kJ/mol) | kind |
|---|---|---|
| CC[NH+]=[PH](C)C(=O)[O-] | 183 ± 2 | [1,3] hydrogen shift |
| C=C.CP(N)C(=O)O | 338 ± 2 | loss of ethylene |
| CC/N=P/C.O=CO | 343 ± 9 | loss of formic acid |
| CP1NCCC1=O.O | 358 ± 2 | loss of water |
| CC1NP(C)C1(O)O | 405 ± 2 |  |